Calculated relative energies of isomers, kcal/mol (electronic energies, gas phase; best shapes found; machine-learned potential, ±0.7 kcal/mol)

| isomer | energy |
|---|---|
| C=C[C@]12CC[C@H](C)[C@@]1(C)S2 | 0.0 |
| C=C=C1CC[C@H](C)[C@@]1(C)S | 17.2 |
| C=CCC/C(C=C)=C(/C)S | 20.9 |
| CC#CCCC(C)C(C)=S | 28.2 |
| C=C(S)C(C)CCC#CC | 33.4 |